Computed reactant, transition state and product (electronic energies, gas phase; ±3 kJ/mol)

C[Si](C)(N)[C@]1(F)NCS[C@H]1Cl → C=N[C@](F)([C@@H](S)Cl)[Si](C)(C)N

Reactant (Å):
C -0.64 -2.41 -0.45
Si -0.19 -0.67 -0.89
C -1.40 0.16 -2.03
N 1.39 -0.57 -1.57
C -0.15 0.40 0.70
F -1.46 0.56 1.16
N 0.35 1.71 0.40
C 0.54 2.44 1.64
S 1.27 1.26 2.85
C 0.69 -0.16 1.88
Cl -0.18 -1.36 2.85
H 0.12 -2.88 0.16
H -0.78 -3.00 -1.36
H -1.57 -2.43 0.12
H -1.07 1.17 -2.28
H -1.51 -0.41 -2.96
H -2.37 0.24 -1.56
H 1.55 -0.10 -2.44
H 2.08 -1.29 -1.42
H 1.22 1.62 -0.11
H -0.42 2.78 2.01
H 1.21 3.28 1.50
H 1.56 -0.68 1.49

Transition state (Å), 202 kJ/mol above it:
C -0.60 -2.43 -0.37
Si -0.15 -0.68 -0.75
C -1.38 0.17 -1.85
N 1.42 -0.47 -1.42
C -0.05 0.35 0.88
F -1.30 0.64 1.37
N 0.54 1.64 0.55
C -0.01 2.77 0.72
S 1.69 0.92 3.00
C 0.89 -0.26 1.98
Cl -0.15 -1.51 2.85
H 0.16 -2.92 0.24
H -0.71 -2.99 -1.30
H -1.53 -2.49 0.19
H -1.07 1.18 -2.11
H -1.52 -0.39 -2.78
H -2.35 0.23 -1.35
H 1.51 -0.19 -2.38
H 2.17 -1.10 -1.17
H 1.54 1.59 0.33
H -1.03 2.81 1.07
H 0.56 3.67 0.53
H 1.61 -0.89 1.46

Product (Å), at 57 kJ/mol:
C -1.15 -2.27 -0.30
Si -0.21 -0.75 -0.80
C -1.21 0.34 -1.93
N 1.24 -1.20 -1.57
C 0.14 0.36 0.77
F -1.03 0.38 1.55
N 0.50 1.65 0.29
C -0.27 2.64 0.48
S 1.61 0.91 3.11
C 1.31 -0.11 1.64
Cl 1.05 -1.77 2.22
H -0.49 -3.04 0.09
H -1.67 -2.67 -1.16
H -1.89 -2.03 0.47
H -0.63 1.17 -2.32
H -1.58 -0.25 -2.77
H -2.08 0.75 -1.40
H 1.82 -0.52 -2.03
H 1.79 -1.98 -1.23
H 1.97 2.00 2.42
H -1.21 2.56 1.02
H 0.03 3.60 0.09
H 2.20 -0.13 1.02

Bond lengths, start to saddle to product (Å; atoms in order): N7-H20 1.01, 1.02, 2.62; C8-S9 1.84, 3.39, 3.66; S9-H20 2.98, 2.75, 1.34


CNN(C)C1=NC[SiH2]1 → C=NC(=[SiH2])N(C)NC (ring opening)

Reactant (Å):
C 2.51 -0.55 -0.53
N 1.59 0.57 -0.68
N 0.26 0.09 -0.79
C -0.40 0.45 -2.03
C -0.46 0.03 0.36
N 0.06 0.22 1.54
C -1.10 0.01 2.47
Si -2.20 -0.30 0.97
H 2.24 -1.21 0.29
H 3.50 -0.15 -0.36
H 2.53 -1.12 -1.46
H 1.61 1.11 0.18
H -0.49 1.53 -2.14
H 0.17 0.06 -2.86
H -1.39 -0.00 -2.04
H -0.92 -0.82 3.15
H -1.29 0.90 3.07
H -2.75 -1.65 0.74
H -3.23 0.69 0.62

Transition state (Å), 142 kJ/mol above it:
C 2.38 -0.53 -0.34
N 1.51 0.60 -0.62
N 0.16 0.17 -0.71
C -0.36 0.11 -2.05
C -0.62 0.19 0.38
N -0.16 0.68 1.54
C -0.65 0.08 2.61
Si -2.39 -0.30 0.73
H 2.09 -1.08 0.56
H 3.40 -0.15 -0.22
H 2.37 -1.21 -1.18
H 1.54 1.25 0.16
H -0.34 1.09 -2.51
H 0.24 -0.58 -2.65
H -1.38 -0.26 -2.01
H -0.72 -1.00 2.67
H -0.71 0.64 3.54
H -3.12 -0.82 -0.46
H -3.02 0.99 1.05

Product (Å), at 114 kJ/mol:
C 2.17 -0.32 -0.26
N 1.36 0.84 -0.62
N -0.01 0.49 -0.73
C -0.42 0.03 -2.03
C -0.76 0.27 0.36
N -0.26 0.82 1.53
C -0.19 0.13 2.59
Si -2.27 -0.77 0.48
H 1.83 -0.82 0.65
H 3.20 0.02 -0.12
H 2.16 -1.03 -1.08
H 1.40 1.53 0.12
H 0.21 0.53 -2.77
H -0.31 -1.05 -2.13
H -1.46 0.28 -2.19
H -0.39 -0.95 2.60
H 0.08 0.62 3.52
H -2.96 -0.77 -0.83
H -3.13 -0.03 1.44

Changing bonds at start, saddle and product (Å; atoms numbered as listed): C7-Si8 1.88, 2.59, 3.10


NOC[C@@H]1C[C@@]1(F)Br → C=C(F)C(Br)CON

Reactant (Å):
N 2.44 1.40 0.12
O 1.38 0.62 0.69
C 0.25 0.73 -0.17
C -0.82 -0.12 0.43
C -0.81 -1.62 0.15
C -1.83 -0.74 -0.47
F -1.74 -0.51 -1.80
Br -3.65 -0.85 0.08
H 2.65 2.09 0.84
H 3.23 0.76 0.11
H -0.06 1.77 -0.23
H 0.51 0.39 -1.17
H -1.18 0.18 1.40
H -0.04 -1.98 -0.51
H -1.12 -2.30 0.93

Transition state (Å), 203 kJ/mol above it:
N 2.02 2.28 0.31
O 1.29 1.14 0.78
C 0.27 0.87 -0.16
C -0.50 -0.28 0.34
C -1.02 -2.50 -0.07
C -1.20 -1.17 -0.49
F -1.12 -0.95 -1.80
Br -3.35 -0.34 0.01
H 2.01 2.91 1.10
H 2.98 1.93 0.23
H -0.42 1.73 -0.25
H 0.68 0.68 -1.16
H -0.53 -0.47 1.40
H -0.86 -3.27 -0.80
H -1.05 -2.72 0.99

Product (Å), at -52 kJ/mol:
N 1.87 1.94 0.03
O 1.02 0.84 0.40
C -0.28 1.11 -0.08
C -1.12 -0.10 0.28
C -0.38 -2.50 0.22
C -0.67 -1.35 -0.38
F -0.54 -1.23 -1.71
Br -2.96 0.29 -0.25
H 2.29 2.22 0.91
H 2.61 1.50 -0.51
H -0.69 2.01 0.39
H -0.26 1.26 -1.17
H -1.14 -0.25 1.35
H -0.05 -3.35 -0.35
H -0.48 -2.58 1.29

Changing bonds at start, saddle and product (Å; atoms numbered as listed): C4-C5 1.53, 2.31, 2.51; C6-Br8 1.90, 2.36, 2.82; C4-Br8 2.94, 2.87, 1.96